Calculated relative energies of isomers, kcal/mol (gas phase, no zero-point energy; best shapes found; machine-learned potential, ±0.6 kcal/mol)

isomer,energy
CC1=CC(=O)NC(F)C1,0
CC1=CC(F)NC(=O)C1,3
C=C1CC(=O)NC(F)C1,5
C=C1CC(F)N(C=O)C1,18
C=C(C)CC(F)N=C=O,21
C=C(C)CC(=O)/N=C\F,31

---

isomer,energy
CC(C)O/C=C\Cl,0
CC(C)O[C]CCl,37
CC(C)=[O+][CH-]CCl,41

---

isomer,energy
CC1=C[C@H]([C@H](C)N)NC1,0
CC(=C=CC(C)N)CN,23
CC(=C=[C-]C(C)N)C[NH3+],79

---

isomer,energy
FC1CCCOC12CC2,0
C=C/C=C(/F)CCCO,4
OCCCC(F)=C1CC1,25

---

isomer,energy
N=C(NS)C(N)ON,0
NOC(N)/C(N)=N\S,1
N[C@H]1ON[C@]1(N)NS,12

---

isomer,energy
CC#CCCC(=O)C(C)O,0
C=C=C(C)OC(=C)C(C)O,23
CC1=C=C[C@](C)([C@H](C)O)O1,34

---

isomer,energy
C[C@H]1CCO[C@]1(O)CN,0
CC(CCO)C(=O)CN,5
C=CC(C)C(O)(O)CN,6
CC(CCO)/C(O)=C/N,12
C/C(CCO)=C(/O)CN,15

---

isomer,energy
CC1COC(=S)N1,0
C[C@H]1N=CS[C@H]1O,7
CC(C=O)NC=S,11
C/C(=C/O)NC=S,15
C/C(=C\O)NC=S,18
CC(C=O)/N=C/S,22

---

isomer,energy
C[C@H]1C(=N)NC[C@H]1CN,0
CC(C#N)C(CN)CN,6
C[C@H]1[C]NNC[C@@H]1CN,67

---

isomer,energy
NOC(Br)OC1=NCC(Cl)=C1,0
NO[C@H](Br)O[C@]1(Cl)C=CC=N1,12
C#CC/N=C(\Cl)OC(Br)ON,40